[R]C1=CC1 with hydrogen bromide: calculated barriers for 5 substituents R (gas phase, no zero-point energy; relative to separate molecules; lowest routes found; ±1.8 kJ/mol)

R = methylthio: Br.CSC1=CC1 → CS/C(C)=C/Br

R,barrier / kJ/mol,reaction energy / kJ/mol
methoxymethyl,123,-224
hydroxymethyl,128,-222
H,129,-227
methylthio,143,-207
mercapto,144,-214